Computed barriers and reaction energies (electronic energies, gas phase; products apart; closed-shell steps only)

reactant: OC[CH2:2]/[N:1]=C\C=C\Oc1ccccc1
product: OC[CH-:2]/[NH+:1]=C\C=C\Oc1ccccc1
bonds: broken C2–H3; formed N1–H3
barrier: 306 ± 4 kJ/mol
reaction energy: 121 ± 4 kJ/mol

reactant: CO/[CH:1]=[CH:2]/C=N\[NH:3]C(C)=[O:4]
product: CO[CH:1]1[CH2:2]C=N[N:3]=C(C)[O:4]1
bonds: broken N3–H5; formed C1–O4, C2–H5
barrier: 225 ± 3 kJ/mol
reaction energy: 20 ± 3 kJ/mol

reactant: C=C/[CH:1]=N/[N+](=O)[O-:2]
product: C=C[CH:1]1N=[N+]([O-])[O:2]1
bonds: formed C1–O2
barrier: 147 ± 2 kJ/mol
reaction energy: 55 ± 2 kJ/mol

reactant: C=C/[CH:1]=[N:2]/[N+:3](=O)[O-:4]
product: C=C[C:1]#[N:2].O=[N:3][OH:4]
bonds: broken C1–H5, N2–N3; formed O4–H5
barrier: 169 ± 2 kJ/mol
reaction energy: -62 ± 2 kJ/mol

reactant: CS(/N=[CH:1]\C=C/[C:2](N)=[O:3])=[O:4]
product: CS1=N[CH:1]2C=C[C:2](N)([O:3]2)[O:4]1
bonds: formed C1–O3, C2–O4
barrier: 155 ± 3 kJ/mol
reaction energy: 135 ± 3 kJ/mol

reactant: CS(=O)/N=[CH:1]\C=C/C(N)=[O:2]
product: CS(=O)N=[C:1]=C/C=C(/N)[OH:2]
bonds: broken C1–H3; formed O2–H3
barrier: 170 ± 3 kJ/mol
reaction energy: 109 ± 3 kJ/mol

reactant: CS(=O)/N=C\C=C/C([NH2:1])=[O:2]
product: CS(=O)/N=C\C=C/C(=[NH:1])[OH:2]
bonds: broken N1–H3; formed O2–H3
barrier: 189 ± 3 kJ/mol
reaction energy: 49 ± 3 kJ/mol

reactant: N/[CH:1]=C/C=N\C#[CH:2]
product: N[CH:1]1C=CN=C=[CH:2]1
bonds: formed C1–C2
barrier: 137 ± 2 kJ/mol
reaction energy: 52 ± 2 kJ/mol

reactant: N/C=[CH:1]/C=N\C#[CH:2]
product: NC=[C:1]=CN=C=[CH2:2]
bonds: broken C1–H3; formed C2–H3
barrier: 243 ± 2 kJ/mol
reaction energy: 56 ± 2 kJ/mol

reactant: C#C/[N:2]=[CH:1]\C=C\N
product: C#C[NH:2][C:1]/C=C/N
bonds: broken C1–H3; formed N2–H3
barrier: 366 ± 2 kJ/mol
reaction energy: 157 ± 2 kJ/mol

reactant: C(/C=[CH:1]\c1ccco1)=N/c1scc[cH:2]1
product: C1=C[C@H:1](c2ccco2)[C@H:2]2C=CSC2=N1
bonds: formed C1–C2
barrier: 156 ± 4 kJ/mol
reaction energy: -16 ± 4 kJ/mol